Loss of methane: 6 computed examples (gas phase, electronic energies; closed-shell steps only)

(barrier; kcal/mol)
- C/C(=C/O)C(C)(C)O → C.C/C(O)=C(\C)C=O: 63 ± 1
- CO/C(C)=C(/S)C(C)(C)O → C.CO/C(C)=C(/S)C(C)=O: 85 ± 1
- CSCCCl → C.S/C=C\Cl: 90 ± 2
- CCCNC(CN)COC → C.CCCNC(C=N)CO: 94 ± 1
- CC(O)SCN(CO)CO → C.O=CSCN(CO)CO: 95 ± 1
- [C-]#[N+]C[Si](C)(C)C → C.[C-]#[N+]C[Si](=C)C: 97 ± 1